Addition, calculated reaction energy and barrier (gas phase, no zero-point energy; relative to separate molecules; closed-shell steps only; machine-learned potential, ±0.8 kcal/mol)

(reaction energy, barrier; kcal/mol)
- C=CC=C.FCS → C/C=C/CSCF: -22, 47
- BC.FCc1ccccc1 → CBC1C=CCC(CF)=C1: -1, 40
- CC(=O)OC(=O)CCC#N.NO → CC(=O)OC(O)(CCC#N)NO: -12, 26
- CC(=O)CC(=O)OC(C)=O.P → CC(=O)OC(=O)CC(C)OP: -15, 64
- C=CC=C.FCc1ccco1 → C=CCCC1C=CO/C1=C/F: -2, 48
- C1=CCC=C1.FCS → F[C@H](S)[C@H]1C=CCC1: -23, 53